CS(=O)(=O)c1ccc[nH]1 with 6 partners: lowest calculated barriers found (gas phase, electronic energies; relative to separate molecules; closed-shell steps only; from a machine-learned potential, ±0.03 eV)

- dimethylborane → C[BH-](C)[N+]1=CC=CC1=S(C)(=O)O (barrier 1.21 eV, reaction energy +0.23 eV)
- isoprene → C=C(C)CCOS(=C)(=O)c1ccc[nH]1 (barrier 2.93 eV, reaction energy +1.55 eV)
- hydrogen chloride → CS(=O)(=O)[C@@H]1NC=C[C@H]1Cl (barrier 1.32 eV, reaction energy +0.29 eV)
- water → CS(=O)(O)(O)c1ccc[nH]1 (barrier 1.99 eV, reaction energy +1.84 eV)
- formic acid → C=S(=O)(OC(O)O)c1ccc[nH]1 (barrier 2.42 eV, reaction energy +1.98 eV)
- phosphaethene → CPC1C=NC(S(C)(=O)=O)=C1 (barrier 1.37 eV, reaction energy -0.53 eV)